Ring closure (ring of 5), calculated barrier and reaction energy (gas phase, electronic energies; closed-shell steps only; from a machine-learned potential)

barrier, reaction energy in kcal/mol
NC1C=C1C(Cl)=C=O | [O-]C1=C(Cl)C2=CC2[NH2+]1 | 17.9 ± 0.6 | 16.1 ± 0.6
O=CNC#CCC(Br)CP | PCC(Br)Cc1[c-][nH+]co1 | 25.9 ± 0.7 | 18.1 ± 0.7
NCC(=O)/C=C\O | [O-]C1=CC(O)[NH2+]C1 | 45.9 ± 0.5 | 31.2 ± 0.5
C=C1CCN=C(C)C1=S | CC1=[N+]2CCC(=C1[S-])C2 | 79.4 ± 2.1 | 65.6 ± 2.1